Loss of ketene: 6 computed examples (gas phase, electronic energies; products apart; closed-shell steps only)

(barrier, reaction energy; kcal/mol)
- CC(=O)O/C(Cl)=C/ON → C=C=O.NOCC(=O)Cl: 53.7 ± 0.6, 16.2 ± 0.6
- C=COCc1ccc(F)cc1 → C=C1C=CC(F)=CC1.C=C=O: 65.2 ± 0.8, 35.1 ± 0.8
- C=COCC#N → C=C=N.C=C=O: 69.4 ± 0.4, 25.2 ± 0.4
- CO/C=C/OC(C)=O → C=C=O.COCC=O: 71.3 ± 0.3, 31.2 ± 0.3
- C=C(C)/C=C/OCNC(C)=O → C=C(C)/C=C/OCN.C=C=O: 77.6 ± 0.8, 38.1 ± 0.8
- CC(=O)NCO/C=C/C1CO1 → C=C=O.NCO/C=C/C1CO1: 80.0 ± 0.8, 40.7 ± 0.8